Calculated reactions, lowest barriers found (electronic energies, gas phase; relative to the pair in contact; ±0.7 kcal/mol)

{
 "reactant": "C=C1C=CC=[NH+]1.CC(=O)O",
 "reactions_kcal_mol": [
  {
   "product": "C=C1C=CC(O)[NH+]1C(C)=O",
   "barrier": 48.6,
   "reaction_energy": 31.3
  }
 ]
}